Partners for C1=CC1: lowest computed barriers found (gas phase, no zero-point energy; reactants and products apart; closed-shell steps only)

| partner | products | barrier (kcal/mol) | reaction energy (kcal/mol) |
|---|---|---|---|
| ozone | C1[C@H]2OOO[C@@H]12 | -0.7 ± 0.4 | -76.6 ± 0.3 |
| hydroxyborane | OBC1CC1 | 5.5 ± 0.3 | -64.2 ± 0.3 |
| cyclopentadiene | C1=C[C@@H]2C[C@H]1[C@@H]1C[C@@H]12 | 8.5 ± 0.3 | -47.3 ± 0.3 |
| isoprene | CC1=CC[C@H]2C[C@H]2C1 | 12.5 ± 0.3 | -70.9 ± 0.3 |
| 1,3-butadiene | C1=CC[C@@H]2C[C@@H]2C1 | 14.2 ± 0.3 | -70.6 ± 0.3 |
| hydrazoic acid | C1[C@H]2N=NN[C@@H]12 | 14.9 ± 0.5 | -49.7 ± 0.4 |
| performic acid | C1[C@H]2O[C@@H]12.O=CO | 16.7 ± 0.3 | -48.8 ± 0.3 |
| pyridine | C1=C[C@H]2N=C[C@@H]1[C@H]1C[C@H]12 | 18.1 ± 0.6 | -28.2 ± 0.6 |
| formic acid | O=COC1CC1 | 25.3 ± 0.3 | -40.1 ± 0.2 |
| hydrazine | N[NH2+]C1[CH-]C1 | 30.7 ± 0.4 | +22.3 ± 0.4 |
| ammonia | [NH3+]C1[CH-]C1 | 32.6 ± 0.3 | +30.3 ± 0.3 |
| methanethiol | CSC1CC1 | 37.4 ± 0.4 | -50.6 ± 0.4 |
| hydrogen sulfide | SC1CC1 | 39.5 ± 0.3 | -47.5 ± 0.3 |
| methyl hydroperoxide | COOC1CC1 | 41.8 ± 0.3 | -45.4 ± 0.2 |
| water | OC1CC1 | 45.6 ± 0.2 | -37.9 ± 0.2 |
| trimethylphosphine | CP(C)CC1CC1 | 77.0 ± 0.5 | -49.5 ± 0.5 |